Computed activation energies (electronic energies, gas phase; relative to separate molecules; closed-shell steps only; machine-learned potential)

product, barrier (kcal/mol)

C=NC1(C(N)=S)CCCO1
C=NC1(C(=N)S)CCCO1	40.7 ± 0.7
C/N=C1/CCCO1.N=C=S	55.6 ± 0.7
C=CCO/C(N=C)=C(/N)S	69.4 ± 0.7
C=N.NC(=S)C1=CCCO1	70.2 ± 0.7
C=CCC(O)(N=C)C(N)=S	83.1 ± 0.7

---

BC(=O)NO.C[C@@H]1N[C@@]1(Cl)Br
B/C(O)=[NH+]/[O-].C[C@@H]1N[C@@]1(Cl)Br	3.6 ± 0.8
B/C(O)=[NH+]/[O-].CC1N=C1Br.Cl	19.4 ± 0.8

---

C#C[C@@H](CC)[C@@](C)(N)O
C#CC(CC)C(C)=O.N	39.6 ± 0.6
C=C=CCC.CC(=N)O	54.1 ± 0.6
C#C/C(CC)=C(/C)N.O	55.1 ± 0.6
C#CC(CC)C(C)=N.O	56.8 ± 0.6
C#CC(CC)C(=C)N.O	59.5 ± 0.6
C=C.C=C=CC(C)(N)O	62.4 ± 0.6
C=C(N)O.C=C=CCC	66.9 ± 0.6
C=C1O[C@](C)(N)[C@@H]1CC	79.1 ± 0.7

---

O=C1ON(F)C2=C1C2.O=NC1=C(F)SN1
O=NC1=[NH+]S[C@@]1(F)[C@]12CC1=C([O-])ON2F	0.3 ± 1.1

---

C#CC(O)OC.CC1(O)C=CO1
COC(O)=C=C[C@@H]1C[C@@](C)(O)O1	32.6 ± 0.5

---

C=COCNNC
CC1OCNN1C	52.4 ± 0.5
C=COCN.C=N	91.7 ± 0.5

---

CNC(S)(C(C)=O)C(=S)[SiH2]C
C[NH2+]C([S-])(C(C)=O)C(=S)[SiH2]C	25.4 ± 0.8
C/N=C(/C(C)=O)C(=S)[SiH2]C.S	39.5 ± 0.8
CNC(=S)C(=S)[SiH2]C.C[C]O	53.5 ± 0.8
CN[C@@]1(S)/C(=[SiH]/C)SO[C@@H]1C	66.2 ± 0.8
CNC(=S)C(C)=O.C[SiH2]C=S	68.8 ± 0.8

---

C=C(C(C)=O)C(C)P
CC(=O)[C@@]1(C)P[C@@H]1C	54.1 ± 2.1
C[C@@H](P)[C@@]1(C)CC1=O	74.0 ± 0.6
C=C1[C@H](C)OP[C@@H]1C	74.1 ± 0.6

---

C/C=C\N(C)P.C=CC(N)OCl
C/C=C\[N+](C)=P.C=CC(N)[O-].Cl	24.2 ± 2.2

---

C=C(C)S(C)=O.[CH2-][S+](C)C
C/C(CC[S+](C)C)=S(\C)[O-]	13.7 ± 0.7
[CH2-][S+](C)CC[C-](C)[S+](C)O	64.6 ± 0.7
CS/C(C)=C\[O-].C[S+](C)C	68.1 ± 0.7

---

C=C1[C@@H]2O[C@]2(N)N1C
C/N=C1\CC1C(N)=O	32.6 ± 2.1
C=C(NC)C1OC1=N	60.5 ± 0.6

---

C=C([SiH3])C(C)=N
C=C=C(C)N[SiH3]	33.2 ± 0.4
CC1=C([SiH3])CN1	47.8 ± 0.5
C=C1[SiH2]NC1C	71.4 ± 0.4
C.C=C([SiH3])C#N	101.9 ± 0.4